Calculated reactions, lowest barriers found (electronic energies, gas phase; ±0.8 kcal/mol)

CS(=O)(=O)C1C=C(B(O)O)C1

| product | barrier (kcal/mol) | reaction energy (kcal/mol) | kind |
|---|---|---|---|
| C=C(/C=C\S(C)(=O)=O)B(O)O | 36.5 | -4.0 | ring opening |
| C=C(/C=C/S(C)(=O)=O)B(O)O | 36.8 | -7.4 | ring opening |
| CS(=O)(O)=C1C=C(B(O)O)C1 | 62.8 | 46.5 | [1,3] hydrogen shift |